Computed reactions, easiest found (electronic energies, gas phase; reactants and products apart; closed-shell steps only)

From C=C(Cl)/C(=C\CC)CC
  C/C=C/C(CC)=C(\C)Cl   barrier 159 ± 3 kJ/mol; ΔE = -21 ± 3 kJ/mol
  C/C=C\C(CC)=C(/C)Cl   barrier 168 ± 3 kJ/mol; ΔE = -15 ± 3 kJ/mol
  CCC1=C(Cl)CC1CC   barrier 185 ± 3 kJ/mol; ΔE = 13 ± 3 kJ/mol
  C=C=C(/C=C\C)CC.Cl   barrier 243 ± 3 kJ/mol; ΔE = 122 ± 3 kJ/mol
  C=C.CCC=C=C(C)Cl   barrier 279 ± 3 kJ/mol; ΔE = 161 ± 3 kJ/mol
  C=C/C(CC)=C(/Cl)CC   barrier 302 ± 3 kJ/mol; ΔE = -11 ± 3 kJ/mol
  CCC1=CCCC1(C)Cl   barrier 396 ± 3 kJ/mol; ΔE = -92 ± 3 kJ/mol

From C=C(C)CN(C)[N+](=O)[O-]
  CN1CC2(C)CON1O2   barrier 183 ± 3 kJ/mol; ΔE = 7 ± 3 kJ/mol
  C=C(C)/C=N/C.O=NO   barrier 206 ± 3 kJ/mol; ΔE = -9 ± 3 kJ/mol
  C=NCC(=C)C.O=NO   barrier 222 ± 3 kJ/mol; ΔE = 24 ± 3 kJ/mol
  C=C(C)C/N=[N+](\[O-])OC   barrier 296 ± 3 kJ/mol; ΔE = 57 ± 3 kJ/mol
  C=C(C)[N+](=O)[O-].C=NC   barrier 352 ± 9 kJ/mol; ΔE = 49 ± 3 kJ/mol

From C/C(O)=C(\S)C(C)C
  CC(C)[C@H]1S[C@@]1(C)O   barrier 173 ± 2 kJ/mol; ΔE = -13 ± 2 kJ/mol
  C=C(O)C(=S)C(C)C.[H][H]   barrier 240 ± 2 kJ/mol; ΔE = 114 ± 2 kJ/mol
  CC(=O)C(S)C(C)C   barrier 243 ± 2 kJ/mol; ΔE = -40 ± 2 kJ/mol
  C.C/C=C(\S)C(C)=O   barrier 257 ± 2 kJ/mol; ΔE = 19 ± 2 kJ/mol
  C=C=C(S)C(C)C.O   barrier 351 ± 2 kJ/mol; ΔE = 124 ± 2 kJ/mol
  C/C(O)=C\C(C)(C)S   barrier 424 ± 2 kJ/mol; ΔE = 14 ± 2 kJ/mol

From OCC1C=CN1.S=C1CC=NN1
  OC[C@H]1C[C@H](SC2=NN=CC2)N1   barrier 75 ± 4 kJ/mol; ΔE = -76 ± 4 kJ/mol

From C=C(C)C(Br)N=C=S
  C=C(C)/C=N\[C]SBr   barrier 170 ± 3 kJ/mol; ΔE = 105 ± 2 kJ/mol
  CC1CC(=S)N=C1Br   barrier 255 ± 9 kJ/mol; ΔE = -27 ± 2 kJ/mol

From CCC(CC)SSC
  C=S.CCC(S)CC   barrier 296 ± 2 kJ/mol; ΔE = 137 ± 2 kJ/mol
  CCC(=S)CC.CS   barrier 304 ± 9 kJ/mol; ΔE = 103 ± 2 kJ/mol
  C.CCC1C(C)S1=S   barrier 325 ± 9 kJ/mol; ΔE = 116 ± 2 kJ/mol
  CCSC(CC)SC   barrier 388 ± 2 kJ/mol; ΔE = 30 ± 2 kJ/mol

From C=C(P)C(O)=C(C)C
  CC1(C)CC(P)=C1O   barrier 163 ± 2 kJ/mol; ΔE = -3 ± 2 kJ/mol
  C=C1PC1(O)C(C)C   barrier 191 ± 9 kJ/mol; ΔE = 42 ± 2 kJ/mol
  CC(=P)C(O)=C(C)C   barrier 257 ± 2 kJ/mol; ΔE = -10 ± 2 kJ/mol

From C=C1CS[C@H](N)[C@@](C)(O)C1=C
  C=C(CSC=N)/C(C)=C(/C)O   barrier 237 ± 3 kJ/mol; ΔE = 52 ± 3 kJ/mol
  C=C(CS)C(=C)C(C)(O)C=N   barrier 253 ± 3 kJ/mol; ΔE = 95 ± 3 kJ/mol
  C.C=C1CSC(N)C(=O)C1=C   barrier 382 ± 3 kJ/mol; ΔE = 52 ± 3 kJ/mol
  C=C1C[S+](C=N)C(C)=C1[CH2-].O   barrier 478 ± 3 kJ/mol; ΔE = 262 ± 3 kJ/mol